Calculated relative energies of isomers, kJ/mol (gas phase, no zero-point energy; best shapes found; ±3 kJ/mol)

CC(=N)COOC(C)=O  0
C=C(N)COOC(C)=O  10
C=C(COO)NC(C)=O  15
C=C1COOC(C)(O)N1  23